Computed activation energies (electronic energies, gas phase; relative to separate molecules; closed-shell steps only; from a machine-learned potential)

CCO[C@@H](C)[C@](C)(Cl)Br
1. Br.CCO/C(C)=C(\C)Cl; activation energy 210 ± 3 kJ/mol
2. Br.C=C(Cl)C(C)OCC; activation energy 216 ± 3 kJ/mol
3. CCO/C(C)=C(/C)Br.Cl; activation energy 237 ± 3 kJ/mol
4. C=C(Br)C(C)OCC.Cl; activation energy 238 ± 3 kJ/mol
5. C=CC(C)(Cl)Br.CCO; activation energy 297 ± 3 kJ/mol
6. C=C.C[C@H](O)[C@](C)(Cl)Br; activation energy 300 ± 3 kJ/mol

---

C=C(F)CC1NN1
1. C=C(F)C/C=[NH+]/[NH-]; activation energy 203 ± 2 kJ/mol
2. C=C(F)CNC=N; activation energy 214 ± 3 kJ/mol
3. C=C(F)C/C=[NH+]\[NH-]; activation energy 214 ± 2 kJ/mol
4. C1=NN1.C=C(C)F; activation energy 240 ± 2 kJ/mol
5. C=C=CC1NN1.F; activation energy 311 ± 2 kJ/mol
6. C#CCC1NN1.F; activation energy 334 ± 2 kJ/mol
7. C[C@@]1(F)C[C@H]2NN21; activation energy 343 ± 2 kJ/mol
8. C=C(F)C/C=N/N; activation energy 379 ± 9 kJ/mol

---

C=C1CCCN1.O=C=NOc1nsso[nH]1
1. O=C=NOc1nsson1CC1CCCN1; activation energy 245 ± 5 kJ/mol

---

CC(=O)NC=O.[CH2-][S+](C)C
1. CC(=O)NC([O-])C[S+](C)C; activation energy 28 ± 3 kJ/mol

---

NC=C(CN)CN
1. C=C(C=N)CN.N; activation energy 163 ± 2 kJ/mol

---

C/N=C/CB(O)O
1. C=CN(C)B(O)O; activation energy 141 ± 2 kJ/mol
2. CN/C=C\B(O)O; activation energy 271 ± 2 kJ/mol
3. CN1B(O)CC1O; activation energy 287 ± 2 kJ/mol

---

CC(C)O/N=C/P
1. CC(C)ONC=P; activation energy 185 ± 2 kJ/mol
2. CC(C)O.N#CP; activation energy 226 ± 2 kJ/mol
3. C=CC.O=NCP; activation energy 261 ± 2 kJ/mol

---

CS[C@@H](C)[C@@]1(C)C=N1
1. C=C(C=N)C(C)SC; activation energy 211 ± 9 kJ/mol